Computed reactions, easiest found (gas phase, electronic energies; products apart)

From C/N=C1/CCC=CC1=O
→ C=NC1=C(O)C=CCC1: barrier 37 ± 1 kcal/mol, energy change 3 ± 1 kcal/mol  ([1,5] hydrogen shift)
→ C/[NH+]=C1/CC=CC=C1[O-]: barrier 62 ± 1 kcal/mol, energy change 19 ± 1 kcal/mol  ([1,4] hydrogen shift)
→ C1=C2OCN=C2CCC1: barrier 79 ± 1 kcal/mol, energy change -10 ± 1 kcal/mol
→ C/N=C1/CC=CC=C1O: barrier 86 ± 1 kcal/mol, energy change 9 ± 1 kcal/mol  ([1,5] hydrogen shift)
From CN(C)CC(C)(O)F
→ CC(=O)CN(C)C.F: barrier 44 ± 1 kcal/mol, energy change 13 ± 1 kcal/mol  (loss of hydrogen fluoride)
→ C/C(O)=C/N(C)C.F: barrier 49 ± 1 kcal/mol, energy change 26 ± 1 kcal/mol  (loss of hydrogen fluoride)
→ CC(=O)F.CN(C)C: barrier 83 ± 1 kcal/mol, energy change 10 ± 1 kcal/mol
→ C=C(F)CN(C)C.O: barrier 83 ± 1 kcal/mol, energy change 28 ± 1 kcal/mol  (loss of water)
→ C/C(F)=C/N(C)C.O: barrier 86 ± 1 kcal/mol, energy change 26 ± 1 kcal/mol  (loss of water)
→ C.CN(C)CC(=O)F: barrier 90 ± 1 kcal/mol, energy change 9 ± 1 kcal/mol  (loss of methane)
From C=C(O)/N=C(/C)C=N
→ CC1=NC(=O)CC1N: barrier 27 ± 1 kcal/mol, energy change -30 ± 1 kcal/mol
→ CC1=CNCC(O)=N1: barrier 28 ± 1 kcal/mol, energy change -21 ± 1 kcal/mol  (ring closure (ring of 6))
→ CC1(C=N)CC(O)=N1: barrier 28 ± 1 kcal/mol, energy change -3 ± 1 kcal/mol  (ring closure (ring of 4))
→ CC(=C=N)/N=C(\C)O: barrier 35 ± 1 kcal/mol, energy change 0 ± 1 kcal/mol  ([1,5] hydrogen shift)
→ CC(=O)/N=C(/C)C=N: barrier 52 ± 1 kcal/mol, energy change -16 ± 1 kcal/mol  ([1,3] hydrogen shift)
→ C=C(C=N)/N=C(\C)O: barrier 57 ± 1 kcal/mol, energy change -11 ± 1 kcal/mol  ([1,5] hydrogen shift)
From OC1(F)CNC1=S
→ [O-]C1(F)C[NH+]=C1S: barrier 38 ± 1 kcal/mol, energy change 34 ± 1 kcal/mol  ([1,4] hydrogen shift)
→ F.O=C1CNC1=S: barrier 50 ± 1 kcal/mol, energy change 11 ± 1 kcal/mol  (loss of hydrogen fluoride)
→ OC1(F)CN=C1S: barrier 50 ± 1 kcal/mol, energy change 14 ± 1 kcal/mol  ([1,3] hydrogen shift)
→ C=[NH+]/C([S-])=C(\O)F: barrier 55 ± 2 kcal/mol, energy change 31 ± 1 kcal/mol  (ring opening)
→ F.OC1=CNC1=S: barrier 72 ± 1 kcal/mol, energy change 38 ± 1 kcal/mol  (loss of hydrogen fluoride)